Lowest calculated barriers found (electronic energies, gas phase; relative to separate molecules; machine-learned potential, ±3 kJ/mol)

# N=C=CC(N)=S.OC1N=CN1
→ N=C(CC(N)=S)N1C=NC1O: activation energy 174 kJ/mol, reaction energy -150 kJ/mol